Computed reactions, easiest found (gas phase, no zero-point energy; products apart; ±0.6 kcal/mol)

# NCSC(=O)CC[SiH3]
- C=N.OC(=S)CC[SiH3]: activation energy 29 kcal/mol; reaction energy 28 kcal/mol
- NCOC(=S)CC[SiH3]: activation energy 38 kcal/mol; reaction energy 8 kcal/mol
- NCSC1CC[SiH2]O1: activation energy 51 kcal/mol; reaction energy -21 kcal/mol
- NCS[SiH2]CCC=O: activation energy 54 kcal/mol; reaction energy -8 kcal/mol